Lowest calculated barriers found (gas phase, no zero-point energy; products apart)

reaction, barrier, reaction energy (kcal/mol)
COC(C)OC#N>>C=COC.N=C=O,27.1 ± 0.5,-1.7 ± 0.5
COC(C)OC#N>>COC(C)N=C=O,30.3 ± 0.5,-21.6 ± 0.5
COC(C)OC#N>>CC=O.COC#N,64.8 ± 0.5,13.8 ± 0.5
COC(C)OC#N>>CC=O.CN=C=O,66.9 ± 0.5,-12.8 ± 0.5
COC(C)OC#N>>C#N.COC(C)=O,74.6 ± 2.1,-14.8 ± 0.5